Isomers by computed energy, kcal/mol (electronic energies, gas phase; best shapes found; machine-learned potential, ±0.5 kcal/mol)

| isomer | energy |
|---|---|
| NC1=CC(Br)OC1 | 0.0 |
| N=C1COC(Br)C1 | 0.1 |
| COC(Br)CC#N | 1.1 |
| CC(Br)OCC#N | 1.4 |
| N=C(CBr)CC=O | 1.8 |
| N=C1COCC1Br | 6.4 |
| N=C(/C=C/Br)CO | 10.3 |

| isomer | energy |
|---|---|
| C/[O+]=C/OCBr | 0.0 |
| COC/[O+]=C/Br | 15.4 |
| C=[O+]C(Br)OC | 25.6 |
| CO[C][OH+]CBr | 56.8 |

| isomer | energy |
|---|---|
| C=C/C=C(\C)NC(C)N | 0.0 |
| C=CC/C(C)=N/C(C)N | 3.7 |
| C[C@@H](N)N[C@]1(C)C=CC1 | 16.8 |

| isomer | energy |
|---|---|
| CC(=O)CBr | 0.0 |
| O=CCCBr | 5.1 |
| OC/C=C/Br | 18.4 |
| OC/C=C\Br | 18.4 |
| C=COCBr | 22.9 |
| BrC1CCO1 | 23.3 |
| BrCC1CO1 | 26.7 |
| BrC1COC1 | 27.6 |
| BrOC1CC1 | 55.5 |

| isomer | energy |
|---|---|
| C[C@@]1(P)CC[C@@H](O)C1 | 0.0 |
| CC(C)(P)CCC=O | 6.5 |
| CCC(C)(P)CC=O | 7.6 |

| isomer | energy |
|---|---|
| CCCN1CCCCN1 | 0.0 |
| CCCC/N=N/CCC | 4.8 |
| C=NN(CCC)CCC | 12.2 |
| CCC[NH+]1C[CH-]CCN1 | 69.9 |
| CCCN1[CH-]CCC[NH2+]1 | 72.1 |